Computed reactions, easiest found (gas phase, electronic energies; reactants and products apart; closed-shell steps only)

{"reactant": "C=CC1=C(C)OCO1", "reactions_kcal_mol": [{"product": "CC12CC=C1OCO2", "reaction_energy": 28.3, "barrier": 51.0, "error": 0.3, "type": "ring closure (ring of 4)"}, {"product": "CC(=O)C1=CCCO1", "reaction_energy": -15.8, "barrier": 59.4, "error": 2.0, "type": "[1,5] shift of a group"}, {"product": "C=C[C-]1[O+]=COC1C", "reaction_energy": 42.1, "barrier": 69.0, "error": 2.0, "type": "hydrogen shift"}, {"product": "C1=C2OCOC2=CC1.[H][H]", "reaction_energy": 27.7, "barrier": 111.3, "error": 2.0, "type": "loss of hydrogen"}]}

{"reactant": "N=C1CCBS1.N=N[C@@H]1C[C@H]1Cl", "reactions_kcal_mol": [{"product": "N=C1CC[BH-](/[NH+]=N\\C2CC2Cl)S1", "reaction_energy": -15.5, "barrier": 46.3, "error": 0.9, "type": "addition"}, {"product": "Cl[C@@H]1C/C1=N\\NN[C@@H]1CCBS1", "reaction_energy": 19.2, "barrier": 58.2, "error": 0.9, "type": "addition"}]}

{"reactant": "CN=C=C(C)C(C)OO", "reactions_kcal_mol": [{"product": "C/N=C1\\OO[C@@H](C)[C@@H]1C", "reaction_energy": -30.3, "barrier": 49.6, "error": 0.6}]}

{"reactant": "CSC(C)(N)/C=C/Cl", "reactions_kcal_mol": [{"product": "CC(=N)/C=C/Cl.CS", "reaction_energy": 14.0, "barrier": 43.8, "error": 2.1, "type": "loss of methanethiol"}, {"product": "CSC(C)([NH3+])/[C-]=C/Cl", "reaction_energy": 62.3, "barrier": 66.4, "error": 0.6, "type": "[1,3] hydrogen shift"}, {"product": "C=C(/C=C/Cl)SC.N", "reaction_energy": 14.2, "barrier": 72.4, "error": 0.6, "type": "loss of ammonia"}, {"product": "C#CC(C)(N)SC.Cl", "reaction_energy": 30.6, "barrier": 79.7, "error": 0.6, "type": "loss of hydrogen chloride"}]}

{"reactant": "C[Si]1(CN)BC=NO1", "reactions_kcal_mol": [{"product": "C[Si]1(C=[NH2+])[BH2-]C=NO1", "reaction_energy": 8.1, "barrier": 19.8, "error": 0.6, "type": "[1,3] hydrogen shift"}, {"product": "C[Si]1(CN)C=NBO1", "reaction_energy": -91.4, "barrier": 32.0, "error": 0.6}, {"product": "C[Si]12BCN(NC1)O2", "reaction_energy": 20.9, "barrier": 59.3, "error": 0.6}, {"product": "C[Si]1(CN)ON2CB21", "reaction_energy": 34.3, "barrier": 72.7, "error": 0.6}]}

{"reactant": "FCOCS.O=C(Br)NP", "reactions_kcal_mol": [{"product": "OC(Br)(NP)SCOCF", "reaction_energy": 7.3, "barrier": 43.4, "error": 0.7, "type": "addition"}]}

{"reactant": "C=CNC(F)F.CON(C)C=O", "reactions_kcal_mol": [{"product": "CON(C)C(O)C/C=N/C(F)F", "reaction_energy": -6.1, "barrier": 26.1, "error": 0.8, "type": "addition"}]}

{"reactant": "CC1NC(=O)CO1", "reactions_kcal_mol": [{"product": "CC1N=C(O)CO1", "reaction_energy": 8.5, "barrier": 52.8, "error": 0.5, "type": "[1,3] hydrogen shift"}, {"product": "CC=O.N=C1CO1", "reaction_energy": 59.6, "barrier": 69.6, "error": 0.5, "type": "loss of acetaldehyde"}, {"product": "C/C=N/C(=O)CO", "reaction_energy": 14.1, "barrier": 72.3, "error": 0.5}, {"product": "C/C=N\\C(=O)CO", "reaction_energy": 15.4, "barrier": 73.2, "error": 0.5}, {"product": "CC(=N)OCC=O", "reaction_energy": 17.3, "barrier": 80.9, "error": 0.5}, {"product": "CC1NC(O)=CO1", "reaction_energy": 28.0, "barrier": 81.7, "error": 0.5, "type": "[1,3] hydrogen shift"}, {"product": "C.O=C1COC=N1", "reaction_energy": 15.9, "barrier": 95.2, "error": 0.5, "type": "loss of methane"}, {"product": "COC(C)N=C=O", "reaction_energy": 10.1, "barrier": 97.8, "error": 0.5}]}

{"reactant": "C[BH-]1[SH+]C1CCBCF", "reactions_kcal_mol": [{"product": "CBSCCCBCF", "reaction_energy": -17.7, "barrier": 34.9, "error": 0.7}, {"product": "CB(S)CCCBCF", "reaction_energy": -28.0, "barrier": 38.8, "error": 0.6}, {"product": "CB/C=C/CBCF.S", "reaction_energy": 18.9, "barrier": 47.5, "error": 0.7, "type": "loss of hydrogen sulfide"}]}

{"reactant": "C#CCCC(CC)SC", "reactions_kcal_mol": [{"product": "C=C(CC)SC.C=C=C", "reaction_energy": 20.5, "barrier": 56.1, "error": 0.6}, {"product": "C=C1C[C@@H]1[C@@H](CC)SC", "reaction_energy": 3.9, "barrier": 102.2, "error": 0.6}]}

{"reactant": "C[C@@H](N)[C@](C)(F)Br", "reactions_kcal_mol": [{"product": "Br.C/C(N)=C(\\C)F", "reaction_energy": 17.7, "barrier": 51.6, "error": 0.5, "type": "loss of hydrogen bromide"}, {"product": "CC(C)(F)C(N)Br", "reaction_energy": -4.2, "barrier": 59.6, "error": 0.6}, {"product": "C=C(Br)C(C)N.F", "reaction_energy": 17.4, "barrier": 65.7, "error": 0.5, "type": "loss of hydrogen fluoride"}, {"product": "C/C(N)=C(/C)Br.F", "reaction_energy": 12.6, "barrier": 67.7, "error": 0.5, "type": "loss of hydrogen fluoride"}, {"product": "C=CC(C)(F)Br.N", "reaction_energy": 19.2, "barrier": 71.6, "error": 0.5, "type": "loss of ammonia"}]}

{"reactant": "CSC1=C=C(C)CNC1", "reactions_kcal_mol": [{"product": "CC1=C(C)C(=S)CNC1", "reaction_energy": -43.1, "barrier": 52.4, "error": 0.6, "type": "[1,3] shift of a group"}, {"product": "C=NCC(C#CC)SC", "reaction_energy": -1.9, "barrier": 54.5, "error": 0.7}, {"product": "C=NCC(C)=C=CSC", "reaction_energy": -3.5, "barrier": 57.5, "error": 0.7}, {"product": "CSC12C=C(C)CN1C2", "reaction_energy": -21.6, "barrier": 81.3, "error": 0.6}]}